Computed reactions, easiest found (electronic energies, gas phase; relative to separate molecules)

Reactions of C=C1C=NC2=C(N1)C(C)(O)O2

| product | barrier (kcal/mol) | reaction energy (kcal/mol) | kind |
|---|---|---|---|
| C=c1cnc(=O)/c(=C(/C)O)[nH]1 | 15 ± 1 | -41 ± 1 | ring opening |
| C=C1CN=C2O[C@@]3(O)C[C@@]23N1 | 79 ± 1 | 14 ± 1 |  |

---

Reactions of C=C1CC1=N.S=NCC#CS

| product | barrier (kcal/mol) | reaction energy (kcal/mol) | kind |
|---|---|---|---|
| S=NCC1=C(S)CC2=C(C2)N1 | 25 ± 2 | -45 ± 2 | [4+2] cycloaddition |

---

Reactions of CO/C(C)=C(/Br)OC

| product | barrier (kcal/mol) | reaction energy (kcal/mol) | kind |
|---|---|---|---|
| COC(C)(C)C(=O)Br | 47 ± 2 | -32 ± 1 | [1,3] shift of a group |